Computed reactions and their energies (electronic energies, gas phase; products apart; closed-shell steps only; from a machine-learned potential, ±0.03 eV)

reaction, reaction energy (eV)
CNC(C)PN -> C[NH2+]C(C)[P-]N | 1.48
CNC(C)PN -> C=CPN.CN | 0.84
CNC(C)PN -> CNPC(C)N | 0.11
CCN(C)C(=S)/C(C)=C/Cl -> CCN(C)C1=C(C)C(Cl)S1 | 0.59
CCN(C)C(=S)/C(C)=C/Cl -> C=[N+](CC)/C([S-])=C(/C)CCl | 1.19
CCN(C)C(=S)/C(C)=C/Cl -> C/N=C(S)\C(C)=C\Cl.C=C | 1.51
CCN(C)C(=S)/C(C)=C/Cl -> C/C(C=S)=C\Cl.C/C=N/C | 1.16
CCN(C)C(=S)/C(C)=C/Cl -> C=C.CNC(=S)/C(C)=C/Cl | 0.84
CCN(C)C(=S)/C(C)=C/Cl -> CCN1CC(C)(CCl)C1=S | -0.29
CCCN(C#N)CCCOC -> C=CC.COCCCN=C=N | 1.00
CCCN(C#N)CCCOC -> C=CC.COCCCNC#N | 0.83
CCCN(C#N)CCCOC -> C=C.COCCCN(C)C#N | 1.21
CCCN(C#N)CCCOC -> C#N.CC/C=N/CCCOC | 0.73
CNB(CN)OCF -> C=O.CNB(F)CN | 0.40
CNB(CN)OCF -> CNB1CNCO1.F | 0.11
CNB(CN)OCF -> CNBCN.O=CF | 1.74